Easiest reactions found, calculated (electronic energies, gas phase; relative to separate molecules; ±0.8 kcal/mol)

Brc1ccoc1.C=C(N)PC=O

| product | barrier (kcal/mol) | reaction energy (kcal/mol) | kind |
|---|---|---|---|
| N[C@]1(PC=O)C[C@H]2C=C(Br)[C@@H]1O2 | 23.7 | -11.2 | [4+2] cycloaddition |
| N=C(C[C@H]1OC=C[C@@H]1Br)PC=O | 30.4 | -15.6 | addition |
| N/C(CC1CC(Br)=CO1)=P\C=O | 34.7 | -24.7 | addition |
| C=C(N)P(C=O)C1OCC=C1Br | 36.8 | -7.9 | addition |
| N=C(CC1CC(Br)=CO1)PC=O | 42.3 | -10.2 | addition |
| N=C(CC1COC=C1Br)PC=O | 43.7 | -10.9 | addition |
| C=C(N)PC(=O)C1C=C(Br)CO1 | 44.7 | -13.3 | addition |